[1,3] hydrogen shift, calculated reaction energy (gas phase, no zero-point energy; closed-shell steps only)

(reaction energy; kcal/mol)
- CP(C)C(=O)CC(=O)C(N)=O → CP(C)C(=O)CC(=O)C(=N)O: 15.0 ± 0.8
- CN=C=C(O)OC(C)=C=N → C/N=C/C(=O)OC(C)=C=N: -40.3 ± 0.7
- C=C/C=C(\N)NOC → C=C/C=C(\[NH3+])[N-]OC: 37.2 ± 0.6
- CS(=O)C(=O)CC(=O)B(O)O → CS(=O)/C(O)=C/C(=O)B(O)O: 8.1 ± 0.8
- O=C(CF)CC(=O)C1CO1 → O=C(C/C(O)=C\F)C1CO1: 10.2 ± 0.7
- C=C(C)OCC(C)=O → C=C(O)COC(=C)C: 10.7 ± 0.3
- CCC1=NCCC1OC → C/C=C1/NCCC1OC: 7.6 ± 0.6
- CP(C)C(=O)CC(=O)S(C)(=O)=O → C=S(=O)(O)C(=O)CC(=O)P(C)C: 44.5 ± 0.8
- O=CCC(=O)CCl → O=C/C=C(/O)CCl: 5.3 ± 0.5
- O=C(CCl)CC(=O)C(F)(F)F → O=C(/C=C(/O)C(F)(F)F)CCl: 8.3 ± 0.8
- C/N=C1\C(N=O)=CC1N → CNC1=C(N)C=C1N=O: 9.8 ± 0.6
- CC(C)(C)C(=O)CC(=O)CCl → CC(C)(C)C(=O)C/C(O)=C\Cl: 7.5 ± 0.8
- C/C=C(CC)/N=N/CCO → C/C=C(\CC)N/N=C\CO: 1.0 ± 0.7
- O=C([SiH3])CC(=O)CCO → O=C(/C=C(/O)[SiH3])CCO: -2.3 ± 0.6
- O=C(CF)CC(=O)B(O)O → O=C(C/C(O)=C\F)B(O)O: 10.1 ± 0.7